Computed reactions, easiest found (electronic energies, gas phase; products apart; closed-shell steps only)

Reactant: COc1ccc(CC(=O)OCC=O)cc1
Product: C=O.O=CCOC(=O)Cc1ccccc1
Barrier: 110 ± 1 kcal/mol
Reaction energy: 13 ± 1 kcal/mol

Reactant: [N-]=[N+]=CCC(=O)OCC1CC1
Product: O=C(CC1N=N1)OCC1CC1
Barrier: 44 ± 2 kcal/mol
Reaction energy: 7 ± 1 kcal/mol

Reactant: [N-]=[N+]=CCC(=O)OCC1CC1
Product: N=N/C=C/C(=O)OCC1CC1
Barrier: 54 ± 1 kcal/mol
Reaction energy: 7 ± 1 kcal/mol

Reactant: [N-]=[N+]=CCC(=O)OCC1CC1
Product: C=C/N=N\C(=O)OCC1CC1
Barrier: 58 ± 1 kcal/mol
Reaction energy: 14 ± 1 kcal/mol

Reactant: O=C(CN[N+](=O)[O-])OCc1ccccc1
Product: O=C(C/N=[N+](\[O-])O)OCc1ccccc1
Barrier: 42 ± 1 kcal/mol
Reaction energy: 10 ± 1 kcal/mol

Reactant: O=C(CN[N+](=O)[O-])OCc1ccccc1
Product: O=C(/C=[NH+]/N([O-])O)OCc1ccccc1
Barrier: 50 ± 1 kcal/mol
Reaction energy: 38 ± 1 kcal/mol

Reactant: O=C(CN[N+](=O)[O-])OCc1ccccc1
Product: C=N.O=NOC(=O)OCc1ccccc1
Barrier: 78 ± 1 kcal/mol
Reaction energy: 10 ± 1 kcal/mol

Reactant: O=C(CN[N+](=O)[O-])OCc1ccccc1
Product: N=[N+]([O-])OCC(=O)OCc1ccccc1
Barrier: 78 ± 1 kcal/mol
Reaction energy: 16 ± 1 kcal/mol

Reactant: O=C(O)CC(=O)OCCCl
Product: C=C(O)OCCCl.O=C=O
Barrier: 33 ± 1 kcal/mol
Reaction energy: 18 ± 1 kcal/mol

Reactant: O=C(O)CC(=O)OCCCl
Product: C=CCl.O=C(O)CC(=O)O
Barrier: 56 ± 1 kcal/mol
Reaction energy: 16 ± 1 kcal/mol

Reactant: O=C(O)CC(=O)OCCCl
Product: C=COC(=O)CC(=O)O.Cl
Barrier: 67 ± 1 kcal/mol
Reaction energy: 18 ± 1 kcal/mol

Reactant: O=C(O)CC(=O)OCCCl
Product: O=C(C=C(O)O)OCCCl
Barrier: 67 ± 1 kcal/mol
Reaction energy: 20 ± 1 kcal/mol

Reactant: O=C(O)CC(=O)OCCCl
Product: O=C=CC(=O)O.OCCCl
Barrier: 69 ± 1 kcal/mol
Reaction energy: 32 ± 1 kcal/mol

Reactant: O=C(O)CC(=O)OCCCl
Product: CC(=O)OCCCl.O=C=O
Barrier: 74 ± 1 kcal/mol
Reaction energy: -9 ± 1 kcal/mol

Reactant: COc1ccc(COC(=O)CS)cc1
Product: COC1=C[C@H]2SCC(=O)OC[C@@H]2C=C1
Barrier: 66 ± 1 kcal/mol
Reaction energy: 22 ± 1 kcal/mol

Reactant: COc1ccc(COC(=O)CS)cc1
Product: C=O.O=C(CS)OCc1ccccc1
Barrier: 108 ± 1 kcal/mol
Reaction energy: 14 ± 1 kcal/mol

Reactant: COc1ccc(COC(=O)CS)cc1
Product: C=S.COc1ccc(COC=O)cc1
Barrier: 109 ± 1 kcal/mol
Reaction energy: 31 ± 1 kcal/mol

Reactant: O=C(Cc1ccc(F)cc1)OCB(O)O
Product: O=C(Cc1ccc(F)cc1)OB(O)CO
Barrier: 65 ± 1 kcal/mol
Reaction energy: 9 ± 1 kcal/mol

Reactant: NCCC(=O)OCN
Product: C=N.NCCC(=O)O
Barrier: 29 ± 1 kcal/mol
Reaction energy: 18 ± 1 kcal/mol

Reactant: NCCC(=O)OCN
Product: C=O.NCCC(N)=O
Barrier: 52 ± 1 kcal/mol
Reaction energy: 16 ± 1 kcal/mol

Reactant: NCCC(=O)OCN
Product: NC/C=C(\O)OCN
Barrier: 55 ± 1 kcal/mol
Reaction energy: 23 ± 1 kcal/mol

Reactant: COCOC(=O)CON=O
Product: COCOC(=O)C=O.N=O
Barrier: 42 ± 1 kcal/mol
Reaction energy: 18 ± 2 kcal/mol

Reactant: COCOC(=O)CON=O
Product: C=O.COCOC(=O)N=O
Barrier: 54 ± 1 kcal/mol
Reaction energy: 22 ± 1 kcal/mol

Reactant: COCOC(=O)CON=O
Product: COCO.O=C=CON=O
Barrier: 78 ± 1 kcal/mol
Reaction energy: 48 ± 1 kcal/mol

Reactant: COCOC(=O)CON=O
Product: O=NOCC(=O)COCO
Barrier: 95 ± 1 kcal/mol
Reaction energy: 10 ± 1 kcal/mol

Reactant: COCOC(=O)CON=O
Product: COCOCON=O.[C-]#[O+]
Barrier: 102 ± 2 kcal/mol
Reaction energy: 18 ± 1 kcal/mol